Reactions found by calculation (gas phase, electronic energies; reactants and products apart)

reactant: CC(=O)O[C:1]#[CH:2].CO/[CH:4]=C/C=[CH2:3]
product: CO[CH:4]1C=C[CH2:3][CH:2]=[C:1]1OC(C)=O
bonds: formed C1-C4, C2-C3
barrier: 23.0 ± 0.5 kcal/mol
reaction energy: -66.7 ± 0.5 kcal/mol

reactant: C#CO[C:1](C)=[O:2].CO/[CH:4]=C/C=[CH2:3]
product: C#CO[C@@:1]1(C)[O:2][CH2:3]C=C[C@@H:4]1OC
bonds: formed C1-C4, O2-C3
barrier: 35.0 ± 0.5 kcal/mol
reaction energy: -8.8 ± 0.5 kcal/mol

reactant: C#CO[C:1](C)=[O:2].C=[CH:3]/C=[CH:4]/OC
product: C#CO[C@H:1](C)[O:2][C@H:4](C=[C:3]=C)OC
bonds: broken C3-H5; formed C1-H5, O2-C4
barrier: 58.4 ± 0.5 kcal/mol
reaction energy: 18.1 ± 0.5 kcal/mol

reactant: C(#[CH:1])[SH:2].C=C(C)[CH:3]=[CH2:4]
product: C=C(C)[CH:3]([CH:1]=C=[S:2])[CH3:4]
bonds: broken S2-H5; formed C1-C3, H5-C4
barrier: 16.3 ± 0.6 kcal/mol
reaction energy: -37.5 ± 0.6 kcal/mol

reactant: C(#[CH:1])[SH:2].C=C[C:4](C)=[CH2:3]
product: C=C[C:4](C)([CH:1]=C=[S:2])[CH3:3]
bonds: broken S2-H5; formed C1-C4, H5-C3
barrier: 17.1 ± 0.6 kcal/mol
reaction energy: -36.0 ± 0.6 kcal/mol

reactant: C(#[CH:1])[SH:2].C=C(C)[CH:3]=[CH2:4]
product: C=C(C)[CH2:3][CH2:4][CH:1]=C=[S:2]
bonds: broken S2-H5; formed C1-C4, H5-C3
barrier: 22.0 ± 0.6 kcal/mol
reaction energy: -36.2 ± 0.6 kcal/mol

reactant: CC(C=[CH2:4])=[CH2:3].S[C:2]#[CH:1]
product: CC1=C[CH2:4][C:2](S)=[CH:1][CH2:3]1
bonds: formed C1-C3, C2-C4
barrier: 22.9 ± 0.6 kcal/mol
reaction energy: -62.3 ± 0.6 kcal/mol

reactant: CC(C=[CH2:4])=[CH2:3].S[C:2]#[CH:1]
product: CC1=C[CH2:4][CH:1]=[C:2](S)[CH2:3]1
bonds: formed C1-C4, C2-C3
barrier: 22.9 ± 0.6 kcal/mol
reaction energy: -62.7 ± 0.6 kcal/mol

reactant: Clc1ccc([C:2]#[CH:1])cc1.[BrH:3]
product: Clc1ccc([C:2](=[CH2:1])[Br:3])cc1
bonds: broken Br3-H4; formed C1-H4, C2-Br3
barrier: 30.8 ± 0.8 kcal/mol
reaction energy: -31.0 ± 0.7 kcal/mol

reactant: C#C[c:1]1cc[c:2](Cl)cc1.[BrH:3]
product: C#C[C@:1]1([Br:3])C=C[C@H:2](Cl)C=C1
bonds: broken Br3-H4; formed C1-Br3, C2-H4
barrier: 43.8 ± 0.8 kcal/mol
reaction energy: 20.1 ± 0.8 kcal/mol

reactant: C#Cc1ccc(Cl)[cH:2][cH:1]1.[BrH:3]
product: C#CC1=CC=C(Cl)[CH:2]([Br:3])[CH2:1]1
bonds: broken Br3-H4; formed C1-H4, C2-Br3
barrier: 44.8 ± 0.8 kcal/mol
reaction energy: 10.8 ± 0.8 kcal/mol

reactant: N=CSC(=[O:3])[OH:4].NC[C:1](CF)=[S:2]
product: N=CSC([O:3][S:2][CH:1](CN)CF)=[O:4]
bonds: broken O4-H5; formed C1-H5, S2-O3
barrier: 42.9 ± 0.8 kcal/mol
reaction energy: 3.0 ± 0.8 kcal/mol

reactant: N=CS[C:3](O)=[O:4].N[CH2:1]C(CF)=[S:2]
product: N=CS[CH:3](O)[O:4][S:2]/C(CF)=[CH:1]/N
bonds: broken C1-H5; formed S2-O4, H5-C3
barrier: 57.3 ± 0.9 kcal/mol
reaction energy: 15.4 ± 0.8 kcal/mol

reactant: C#C[C:1](=O)[OH:2].C[NH:3]C
product: C#C[C:1](=O)[N:3](C)C.[OH2:2]
bonds: broken C1-O2, N3-H4; formed C1-N3, O2-H4
barrier: 34.0 ± 0.6 kcal/mol
reaction energy: -9.7 ± 0.6 kcal/mol

reactant: C#[C:1][C:2](=O)O.C[NH:3]C
product: C#[CH:1].C[N:3](C)[C:2](=O)O
bonds: broken C1-C2, N3-H4; formed C1-H4, C2-N3
barrier: 43.1 ± 0.6 kcal/mol
reaction energy: -14.9 ± 0.6 kcal/mol

reactant: CN[CH3:3].OC(C#[CH:1])=[O:2]
product: CN[CH2:3][CH:1]=C=C(O)[OH:2]
bonds: broken C3-H4; formed C1-C3, O2-H4
barrier: 70.0 ± 0.6 kcal/mol
reaction energy: -1.2 ± 0.6 kcal/mol

reactant: CC1=[C:1]=C(C)[C:2]([F:3])=C([NH2:4])O1
product: CC1=[C:1]2C(C)=[C:2]2C(=[NH:4])O1.[FH:3]
bonds: broken C2-F3, N4-H5; formed C1-C2, F3-H5
barrier: 44.4 ± 0.7 kcal/mol
reaction energy: 39.8 ± 0.7 kcal/mol

reactant: CC1=[C:1]=C(C)C(F)=[C:2](N)O1
product: CC1=C(F)[C:2]2(N)OC(C)=[C:1]12
bonds: formed C1-C2
barrier: 48.7 ± 0.7 kcal/mol
reaction energy: 29.7 ± 0.7 kcal/mol

reactant: Fc1ccc([C:2](CCC(=[O:1])[NH2:4])=[O:3])cc1
product: Fc1ccc([C:2]2([OH:3])CCC(=[NH:4])[O:1]2)cc1
bonds: broken N4-H5; formed O1-C2, O3-H5
barrier: 53.4 ± 1.0 kcal/mol
reaction energy: 12.9 ± 1.0 kcal/mol

reactant: O=C(CCC(=[O:1])[NH2:2])[c:3]1ccc(F)c[cH:4]1
product: O=C1CCC(=[NH:2])[O:1][C@@H:4]2C=C(F)C=C[C@@H:3]12
bonds: broken N2-H5; formed O1-C4, C3-H5
barrier: 80.9 ± 1.0 kcal/mol
reaction energy: 47.5 ± 1.0 kcal/mol

reactant: O=C(CCC(=O)[c:2]1ccc(F)c[cH:3]1)[NH2:1]
product: O=C1CCC(=O)[C@H:2]2C=CC(F)=C[C@@H:3]2[NH:1]1
bonds: broken N1-H4; formed N1-C3, C2-H4
barrier: 83.3 ± 1.0 kcal/mol
reaction energy: 29.7 ± 1.0 kcal/mol

reactant: O=C(C[CH2:2][C:1](=O)[NH2:3])c1ccc(F)cc1
product: O=C(C[CH3:2])c1ccc(F)cc1.O=[C:1]=[NH:3]
bonds: broken C1-C2, N3-H4; formed C2-H4
barrier: 86.6 ± 1.0 kcal/mol
reaction energy: 17.6 ± 1.0 kcal/mol

reactant: C[N+](=[CH2:3])[O-:4].[CH:1]#[CH:2]
product: CN1[CH2:3][CH:1]=[CH:2][O:4]1
bonds: formed C1-C3, C2-O4
barrier: 13.8 ± 0.4 kcal/mol
reaction energy: -46.5 ± 0.4 kcal/mol